Calculated reaction energies (electronic energies, gas phase; from a machine-learned potential, ±2 kJ/mol)

reactant: C=C/N=C(\C)C#CC
product: CC#CC1(C)CC=N1
reaction energy: 29 kJ/mol

reactant: C=C/N=C(\C)C#CC
product: C=C=C=C(C)NC=C
reaction energy: 37 kJ/mol

reactant: C=C/N=C(\C)C#CC
product: CC#CC1CCC=N1
reaction energy: -57 kJ/mol

reactant: C=C/N=C(\C)C#CC
product: CC=C=C1CCC=N1
reaction energy: -64 kJ/mol

reactant: C=C/N=C(\C)C#CC
product: C=CN=C=C1CC1C
reaction energy: 64 kJ/mol